Lowest calculated barriers found (electronic energies, gas phase; reactants and products apart; closed-shell steps only)

reactant: C#CC(P)CC.N#COC1OP1
product: C=C([C@H](P)CC)P1O[C@@H]1OC#N
reaction energy: -44 ± 1 kcal/mol
barrier: 21 ± 1 kcal/mol

reactant: C#CC(P)CC.N#COC1OP1
product: CC[C@H](P)/C=C/P1O[C@H]1OC#N
reaction energy: -46 ± 1 kcal/mol
barrier: 32 ± 1 kcal/mol

reactant: C#CC(P)CC.N#COC1OP1
product: C#C[C@H](CC)PC(=N)O[C@@H]1OP1
reaction energy: -29 ± 1 kcal/mol
barrier: 42 ± 1 kcal/mol

* * *

reactant: C[C@]1(NN)OPO[C@H]1S
product: C/C(=N/N)C(S)OPO
reaction energy: 1 ± 1 kcal/mol
barrier: 41 ± 1 kcal/mol

reactant: C[C@]1(NN)OPO[C@H]1S
product: CC(C=S)(NN)OPO
reaction energy: 11 ± 1 kcal/mol
barrier: 46 ± 1 kcal/mol

reactant: C[C@]1(NN)OPO[C@H]1S
product: CC(NN)OPOC=S
reaction energy: 10 ± 1 kcal/mol
barrier: 74 ± 1 kcal/mol

* * *

reactant: COC(=C=O)N(C)O
product: CN(O)C1(C=O)CO1
reaction energy: -10 ± 1 kcal/mol
barrier: 43 ± 1 kcal/mol

* * *

reactant: CCC(SO)=C(C)C
product: CCC(=S)C(C)(C)O
reaction energy: -13 ± 1 kcal/mol
barrier: 55 ± 1 kcal/mol

reactant: CCC(SO)=C(C)C
product: C=C(C)C(=S)CC.O
reaction energy: -1 ± 1 kcal/mol
barrier: 56 ± 1 kcal/mol

reactant: CCC(SO)=C(C)C
product: CCC1S(=O)C1(C)C
reaction energy: 1 ± 1 kcal/mol
barrier: 69 ± 2 kcal/mol

reactant: CCC(SO)=C(C)C
product: CCC(=S=O)C(C)C
reaction energy: -5 ± 1 kcal/mol
barrier: 70 ± 1 kcal/mol

reactant: CCC(SO)=C(C)C
product: C.C=C(C)C(=C)SO
reaction energy: 21 ± 1 kcal/mol
barrier: 84 ± 1 kcal/mol

* * *

reactant: S=C=C1N=CON1C(=S)Br
product: O=C/N=C1\N=C(Br)SC1=S
reaction energy: -65 ± 1 kcal/mol
barrier: 16 ± 2 kcal/mol

reactant: S=C=C1N=CON1C(=S)Br
product: S=C=C=NC1ON=C(Br)S1
reaction energy: 15 ± 2 kcal/mol
barrier: 45 ± 2 kcal/mol

* * *

reactant: C=C(/C=C(/C)CF)[SiH2]C
product: C[SiH2]/C(C)=C/C(C)=C\F
reaction energy: -2 ± 1 kcal/mol
barrier: 39 ± 1 kcal/mol

reactant: C=C(/C=C(/C)CF)[SiH2]C
product: C=C=CC(=C)C.C[SiH2]F
reaction energy: -14 ± 1 kcal/mol
barrier: 50 ± 1 kcal/mol

reactant: C=C(/C=C(/C)CF)[SiH2]C
product: C=C(C)/C=C(\CF)[SiH2]C
reaction energy: -1 ± 1 kcal/mol
barrier: 65 ± 1 kcal/mol

reactant: C=C(/C=C(/C)CF)[SiH2]C
product: C=C=CC(C)CF.C=[SiH2]
reaction energy: 65 ± 1 kcal/mol
barrier: 72 ± 1 kcal/mol

reactant: C=C(/C=C(/C)CF)[SiH2]C
product: C=C=C/C(C)=C/F.C[SiH3]
reaction energy: 39 ± 1 kcal/mol
barrier: 73 ± 1 kcal/mol

reactant: C=C(/C=C(/C)CF)[SiH2]C
product: C=C=CC(=C)CF.C[SiH3]
reaction energy: 41 ± 1 kcal/mol
barrier: 91 ± 1 kcal/mol

* * *

reactant: C=C(SC=O)P(=[OH+])=C([S-])CS
product: C=C(S)P(=[OH+])=C([S-])CSC=O
reaction energy: -2 ± 1 kcal/mol
barrier: 43 ± 1 kcal/mol

reactant: C=C(SC=O)P(=[OH+])=C([S-])CS
product: CC1(SC=O)SCC([S-])=P1=[OH+]
reaction energy: -16 ± 1 kcal/mol
barrier: 47 ± 2 kcal/mol

reactant: C=C(SC=O)P(=[OH+])=C([S-])CS
product: CC1(SC=O)[SH+]C=C([S-])P1O
reaction energy: 20 ± 1 kcal/mol
barrier: 51 ± 1 kcal/mol

reactant: C=C(SC=O)P(=[OH+])=C([S-])CS
product: O=CSC1CSCC([S-])=P1=[OH+]
reaction energy: -19 ± 1 kcal/mol
barrier: 53 ± 1 kcal/mol

reactant: C=C(SC=O)P(=[OH+])=C([S-])CS
product: CC1(SC=O)[S+]2C([CH-]S)=P21O
reaction energy: -2 ± 1 kcal/mol
barrier: 58 ± 1 kcal/mol

reactant: C=C(SC=O)P(=[OH+])=C([S-])CS
product: C=C(SC=O)P(O)/C(S)=C\S
reaction energy: 4 ± 1 kcal/mol
barrier: 62 ± 1 kcal/mol

reactant: C=C(SC=O)P(=[OH+])=C([S-])CS
product: C#CSC=O.O/P=C(\S)CS
reaction energy: 45 ± 1 kcal/mol
barrier: 62 ± 1 kcal/mol

* * *

reactant: CCOC(F)CS
product: CCO/C=C\S.F
reaction energy: 19 ± 1 kcal/mol
barrier: 55 ± 1 kcal/mol

reactant: CCOC(F)CS
product: CCO/C=C/S.F
reaction energy: 21 ± 1 kcal/mol
barrier: 55 ± 1 kcal/mol

reactant: CCOC(F)CS
product: C=C.OC(F)CS
reaction energy: 17 ± 1 kcal/mol
barrier: 72 ± 1 kcal/mol

reactant: CCOC(F)CS
product: CCF.O=CCS
reaction energy: 15 ± 1 kcal/mol
barrier: 78 ± 1 kcal/mol

reactant: CCOC(F)CS
product: CCOC(C)(F)S
reaction energy: 0 ± 1 kcal/mol
barrier: 93 ± 1 kcal/mol

reactant: CCOC(F)CS
product: C=S.CCOCF
reaction energy: 32 ± 1 kcal/mol
barrier: 118 ± 1 kcal/mol

* * *

reactant: C[C@H]1C(=S)N(C)C[C@H]1C
product: CC1=C([S-])[NH+](C)CC1C
reaction energy: 30 ± 1 kcal/mol
barrier: 81 ± 1 kcal/mol

reactant: C[C@H]1C(=S)N(C)C[C@H]1C
product: C/N=C/[C@@H](C)[C@@H](C)C=S
reaction energy: 33 ± 1 kcal/mol
barrier: 90 ± 1 kcal/mol

* * *

reactant: B[C@H](C(=C)O)[C@@H](O)Cl
product: B.C=C(O)/C=C(\O)Cl
reaction energy: 30 ± 1 kcal/mol
barrier: 25 ± 1 kcal/mol

reactant: B[C@H](C(=C)O)[C@@H](O)Cl
product: B/C=C(\C)O.O=CCl
reaction energy: 1 ± 1 kcal/mol
barrier: 31 ± 1 kcal/mol

reactant: B[C@H](C(=C)O)[C@@H](O)Cl
product: O[C@@H](Cl)[C@@H]1BC[C@@H]1O
reaction energy: -2 ± 1 kcal/mol
barrier: 31 ± 1 kcal/mol

reactant: B[C@H](C(=C)O)[C@@H](O)Cl
product: BC(C=O)C(=C)O.Cl
reaction energy: 13 ± 1 kcal/mol
barrier: 34 ± 1 kcal/mol

reactant: B[C@H](C(=C)O)[C@@H](O)Cl
product: B/C=C(/C)O.O=CCl
reaction energy: -2 ± 1 kcal/mol
barrier: 35 ± 1 kcal/mol

reactant: B[C@H](C(=C)O)[C@@H](O)Cl
product: B/C(=C/O)C(=C)O.Cl
reaction energy: 2 ± 1 kcal/mol
barrier: 41 ± 1 kcal/mol

* * *

reactant: C1=C2CCCN=C2CC1
product: C1=C2CCCNC2=CC1
reaction energy: 6 ± 1 kcal/mol
barrier: 79 ± 1 kcal/mol

reactant: C1=C2CCCN=C2CC1
product: C1=NC2=C(CC1)CCC2
reaction energy: 4 ± 1 kcal/mol
barrier: 80 ± 1 kcal/mol

reactant: C1=C2CCCN=C2CC1
product: C1=CC2=C(C1)NCCC2
reaction energy: 6 ± 1 kcal/mol
barrier: 89 ± 1 kcal/mol

reactant: C1=C2CCCN=C2CC1
product: C/C=C\C1=C=NCCC1
reaction energy: 56 ± 1 kcal/mol
barrier: 110 ± 1 kcal/mol

reactant: C1=C2CCCN=C2CC1
product: C=CC1=CCCC1N=C
reaction energy: 27 ± 1 kcal/mol
barrier: 112 ± 1 kcal/mol

* * *

reactant: C=[B-](S)C#[O+].[SiH3]C(S)CS
product: CB(S)C(=O)SC([SiH3])CS
reaction energy: -44 ± 1 kcal/mol
barrier: 17 ± 1 kcal/mol

reactant: C=[B-](S)C#[O+].[SiH3]C(S)CS
product: CB(S)C(=O)SCC([SiH3])S
reaction energy: -44 ± 1 kcal/mol
barrier: 20 ± 1 kcal/mol

reactant: C=[B-](S)C#[O+].[SiH3]C(S)CS
product: O=CB(S)C[SiH2]C(S)CS
reaction energy: -39 ± 1 kcal/mol
barrier: 22 ± 1 kcal/mol

reactant: C=[B-](S)C#[O+].[SiH3]C(S)CS
product: CB(S)C(=O)[SiH2]C(S)CS
reaction energy: -33 ± 1 kcal/mol
barrier: 37 ± 1 kcal/mol